Computed reactions and their energies (gas phase, no zero-point energy; reactants and products apart; closed-shell steps only; from a machine-learned potential)

Reactant: C=NCC1CCC1.C=[N+](C)[O-]
Product: C=[N+](CC1CCC1)CN(C)[O-]
Reaction energy: +72 ± 9 kJ/mol


Reactant: CC/C=N/CC(=O)OC
Product: CC[C@H]1N=C[C@@H](OC)O1
Reaction energy: +42 ± 3 kJ/mol

Reactant: CC/C=N/CC(=O)OC
Product: C=O.CC/C=N/C[C]O
Reaction energy: +345 ± 3 kJ/mol


Reactant: BC.C=NCCF
Product: CB/C=N\CCF.[H][H]
Reaction energy: +6 ± 2 kJ/mol

Reactant: BC.C=NCCF
Product: C=NC(BC)CF.[H][H]
Reaction energy: +14 ± 2 kJ/mol

Reactant: BC.C=NCCF
Product: C=NCC.CBF
Reaction energy: -238 ± 2 kJ/mol